Easiest reactions found, calculated (electronic energies, gas phase; relative to separate molecules; products apart, ions in contact; closed-shell steps only)

CO[N+](=O)[O-].F

| product | barrier (kcal/mol) | reaction energy (kcal/mol) | kind |
|---|---|---|---|
| CO.O=[N+]([O-])F | 38.5 ± 0.5 | +18.2 ± 0.4 |  |
| CO[N+](=O)O.[F-] | 47.3 ± 0.4 | +44.5 ± 0.5 | hydrogen transfer between molecules |
| CF.O=[N+]([O-])O | 68.1 ± 0.5 | +5.2 ± 0.4 |  |
| CON=O.OF | 90.0 ± 0.6 | +59.4 ± 0.4 |  |

F.N#CCO[N+](=O)[O-]

| product | barrier (kcal/mol) | reaction energy (kcal/mol) | kind |
|---|---|---|---|
| N#CCO.O=[N+]([O-])F | 37.4 ± 0.6 | +13.0 ± 0.6 |  |
| N#CCO[N+](=O)O.[F-] | 49.7 ± 0.6 | +47.6 ± 0.6 | hydrogen transfer between molecules |
| N=C(F)CO[N+](=O)[O-] | 50.2 ± 0.6 | -5.9 ± 0.6 | addition |

C=CCO[N+](=O)[O-].S

| product | barrier (kcal/mol) | reaction energy (kcal/mol) | kind |
|---|---|---|---|
| C=CCO.O=[N+]([O-])S | 39.5 ± 0.6 | -11.7 ± 0.6 |  |
| CC(S)CO[N+](=O)[O-] | 48.3 ± 0.6 | -23.0 ± 0.6 | addition |
| C=CCON=O.O=[SH2] | 64.3 ± 0.6 | +7.5 ± 0.6 | substitution at oxygen |

O=CCO[N+](=O)[O-].S

| product | barrier (kcal/mol) | reaction energy (kcal/mol) | kind |
|---|---|---|---|
| O=[N+]([O-])OCC(O)S | 38.6 ± 0.6 | -13.6 ± 0.6 | addition |
| O=CCO.O=[N+]([O-])S | 40.6 ± 0.7 | -16.2 ± 0.6 |  |
| O=CCON(O)OS | 45.9 ± 0.6 | +18.1 ± 0.6 | addition |
| O=CCO[N+](=O)O.[SH-] | 54.7 ± 2.1 | +53.8 ± 2.1 | hydrogen transfer between molecules |
| O=CCOS.O=NO | 55.4 ± 0.6 | -9.5 ± 0.6 |  |

O=[N+]([O-])OCc1ccc(C(F)(F)F)cc1.S

| product | barrier (kcal/mol) | reaction energy (kcal/mol) | kind |
|---|---|---|---|
| ON(OS)OCc1ccc(C(F)(F)F)cc1 | 41.4 ± 1.1 | +17.0 ± 1.1 | addition |
| [O-][N+](O)(S)OCc1ccc(C(F)(F)F)cc1 | 48.7 ± 1.1 | +24.5 ± 1.1 | addition |
| FC(F)(F)c1ccc(COS)cc1.O=NO | 56.8 ± 1.2 | -10.1 ± 1.1 |  |

BO.O=[N+]([O-])OCCCl

| product | barrier (kcal/mol) | reaction energy (kcal/mol) | kind |
|---|---|---|---|
| O=[NH+][O-].OBOCCCl | 26.2 ± 0.6 | -66.0 ± 0.6 |  |
| BO[N+](=O)[O-].OCCCl | 44.6 ± 0.7 | +7.8 ± 0.6 |  |
| BO[N+]([O-])(O)OCCCl | 53.1 ± 0.6 | +40.1 ± 0.6 |  |

BO.CO[N+](=O)[O-]

| product | barrier (kcal/mol) | reaction energy (kcal/mol) | kind |
|---|---|---|---|
| BOC.O=[N+]([O-])O | 25.1 ± 0.5 | +3.5 ± 0.5 |  |
| COBO.O=[NH+][O-] | 28.1 ± 0.5 | -62.9 ± 0.5 |  |
| CO[NH+]([O-])OBO | 32.2 ± 0.5 | -31.1 ± 0.5 | addition |
| BO[N+](=O)[O-].CO | 45.0 ± 0.6 | +11.6 ± 0.5 |  |
| BO[N+]([O-])(O)OC | 53.1 ± 0.5 | +40.6 ± 0.5 |  |
| C.O=[N+]([O-])OBO | 57.3 ± 0.6 | -47.0 ± 0.5 |  |

CS(=O)(=O)CO[N+](=O)[O-].NO

| product | barrier (kcal/mol) | reaction energy (kcal/mol) | kind |
|---|---|---|---|
| CS(=O)(=O)CO.NO[N+](=O)[O-] | 29.7 ± 0.8 | -9.0 ± 0.8 |  |